Computed reactions, easiest found (electronic energies, gas phase; reactants and products apart; closed-shell steps only)

{
 "reactant": "N#CC1SBC1=O",
 "reactions_kcal_mol": [
  {
   "product": "N#CC1S[BH-]1C#[O+]",
   "reaction_energy": -11.4,
   "barrier": 19.3,
   "error": 0.5,
   "type": "[1,2] shift of a group"
  },
  {
   "product": "N#CC1=C(O)BS1",
   "reaction_energy": 12.5,
   "barrier": 73.0,
   "error": 0.6,
   "type": "[1,3] hydrogen shift"
  }
 ]
}

{
 "reactant": "C/C=C(/CC)C(N)(C=N)CC",
 "reactions_kcal_mol": [
  {
   "product": "CC[C@H]1[C@@H](C)N=C[C@]1(N)CC",
   "reaction_energy": -17.7,
   "barrier": 88.6,
   "error": 0.8
  }
 ]
}

{
 "reactant": "O=C1C=C=NC1.S=C1OOOO1",
 "reactions_kcal_mol": [
  {
   "product": "O=C1C=C2SC3(OOOO3)N2C1",
   "reaction_energy": -75.9,
   "barrier": 1.7,
   "error": 0.8,
   "type": "[2+2] cycloaddition"
  }
 ]
}

{
 "reactant": "N/C(F)=C/F.O[C@H]1C=C[C@@H]1S",
 "reactions_kcal_mol": [
  {
   "product": "N[C@](F)(CF)S[C@H]1C=C[C@@H]1O",
   "reaction_energy": -30.4,
   "barrier": 36.8,
   "error": 0.8,
   "type": "addition"
  }
 ]
}

{
 "reactant": "O=c1occoc1=O.OC#CCF",
 "reactions_kcal_mol": [
  {
   "product": "O=C=C(CF)C1(O)OC=COC1=O",
   "reaction_energy": -41.2,
   "barrier": 7.3,
   "error": 1.0,
   "type": "addition"
  },
  {
   "product": "O=C=C(CF)C1COC(=O)C(=O)O1",
   "reaction_energy": -56.3,
   "barrier": 22.5,
   "error": 0.9,
   "type": "addition"
  },
  {
   "product": "O=C1OC=COC1(O)OC#CCF",
   "reaction_energy": -6.8,
   "barrier": 29.1,
   "error": 0.9,
   "type": "addition"
  },
  {
   "product": "O=C1OC=COC1(O)C(O)=C=CF",
   "reaction_energy": -18.6,
   "barrier": 33.2,
   "error": 0.9,
   "type": "addition"
  },
  {
   "product": "Oc1oc2occoc=2oc1CF",
   "reaction_energy": -4.3,
   "barrier": 50.4,
   "error": 1.1,
   "type": "[4+2] cycloaddition"
  }
 ]
}

{
 "reactant": "CC1=C(N(C)C)CC1",
 "reactions_kcal_mol": [
  {
   "product": "C=C(C)C(=C)N(C)C",
   "reaction_energy": -5.9,
   "barrier": 36.7,
   "error": 0.6,
   "type": "ring opening"
  },
  {
   "product": "CC1=[C-][N+](C)(C)CC1",
   "reaction_energy": 32.0,
   "barrier": 87.8,
   "error": 2.1,
   "type": "[1,2] shift of a group"
  },
  {
   "product": "C=C=C(CC)N(C)C",
   "reaction_energy": 10.2,
   "barrier": 103.0,
   "error": 0.6
  }
 ]
}

{
 "reactant": "C=C(CCC)N(C)CCN",
 "reactions_kcal_mol": [
  {
   "product": "C=C.C=C(C)N(C)CCN",
   "reaction_energy": 24.9,
   "barrier": 59.4,
   "error": 0.7,
   "type": "loss of ethylene"
  },
  {
   "product": "C[NH+](CCN)[C-]1CCCC1",
   "reaction_energy": 50.4,
   "barrier": 89.8,
   "error": 0.7
  }
 ]
}

{
 "reactant": "C/C(Cl)=C\\NSN",
 "reactions_kcal_mol": [
  {
   "product": "CC(Cl)(C=N)[NH2+][S-]",
   "reaction_energy": 12.0,
   "barrier": 34.4,
   "error": 0.5,
   "type": "[2,3] sigmatropic shift"
  },
  {
   "product": "CC(Cl)C=N.N=S",
   "reaction_energy": 34.0,
   "barrier": 49.4,
   "error": 2.1
  },
  {
   "product": "CC(Cl)/C=N/SN",
   "reaction_energy": -4.5,
   "barrier": 64.7,
   "error": 0.5,
   "type": "[1,3] hydrogen shift"
  },
  {
   "product": "C=C(Cl)/C=N/SN.[H][H]",
   "reaction_energy": 32.1,
   "barrier": 67.3,
   "error": 0.5,
   "type": "loss of hydrogen"
  },
  {
   "product": "C=C=CNSN.Cl",
   "reaction_energy": 33.1,
   "barrier": 74.3,
   "error": 0.5,
   "type": "loss of hydrogen chloride"
  }
 ]
}